Lowest calculated barriers found (electronic energies, gas phase; products apart; closed-shell steps only)

From C[SiH2][C@H]1[C@@H](F)COC[C@@]1(C)Br
* CC1(Br)C=CCOC1.C[SiH2]F, Ea = 36.9 ± 0.8 kcal/mol; reaction energy -24.1 ± 0.8 kcal/mol
* C[SiH2][C@H]1C=COC[C@@]1(C)Br.F, Ea = 59.9 ± 0.8 kcal/mol; reaction energy +6.2 ± 0.8 kcal/mol
* C[C@H](F)[C@@H]1[Si@H](C)OC[C@@]1(C)Br, Ea = 81.4 ± 0.8 kcal/mol; reaction energy -40.2 ± 0.8 kcal/mol
* C[Si@@H]1OC[C@H](F)[C@H]1C(C)(C)Br, Ea = 81.4 ± 0.8 kcal/mol; reaction energy -39.9 ± 0.8 kcal/mol
* C=C(F)[C@H]([SiH2]C)[C@](C)(Br)CO, Ea = 90.5 ± 0.8 kcal/mol; reaction energy +8.1 ± 0.8 kcal/mol
* C[Si@H]1C[C@@H](F)COC[C@@]1(C)Br, Ea = 111.1 ± 2.2 kcal/mol; reaction energy -8.5 ± 0.8 kcal/mol

From CC(C)(C=N)CCCO
* C=CCC(C)(C)C=N.O, Ea = 71.7 ± 0.6 kcal/mol; reaction energy +11.9 ± 0.6 kcal/mol
* C=N.CC(C)=CCCO, Ea = 82.7 ± 0.7 kcal/mol; reaction energy +26.0 ± 0.7 kcal/mol
* C=CC(C)(C)C=N.CO, Ea = 89.5 ± 0.6 kcal/mol; reaction energy +26.5 ± 0.6 kcal/mol
* CC(C)CCCOC=N, Ea = 92.2 ± 0.6 kcal/mol; reaction energy -1.8 ± 0.6 kcal/mol
* C=O.CCC(C)(C)C=N, Ea = 94.4 ± 0.6 kcal/mol; reaction energy +18.4 ± 0.6 kcal/mol
* C#N.CC(C)CCCO, Ea = 101.3 ± 0.6 kcal/mol; reaction energy +10.4 ± 0.6 kcal/mol

From C=COCC(N)CCC
* CCC[C@H]1CO[C@H](C)N1, Ea = 59.7 ± 0.6 kcal/mol; reaction energy -14.7 ± 0.6 kcal/mol
* C=C.CCCC(N)C=O, Ea = 99.0 ± 0.6 kcal/mol; reaction energy +10.7 ± 0.6 kcal/mol
* C=COCC=N.CCC, Ea = 106.2 ± 0.6 kcal/mol; reaction energy +21.6 ± 0.6 kcal/mol

From CC(N)(C=C=N)C(=O)CCl
* C[C@]1(N)[C@H](C#N)[C@@]1(O)CCl, Ea = 25.5 ± 0.7 kcal/mol; reaction energy -12.0 ± 0.7 kcal/mol
* C[C@]1(N)[C@H](C#N)[C@]1(O)CCl, Ea = 53.1 ± 0.7 kcal/mol; reaction energy -12.7 ± 0.7 kcal/mol
* CC1(N)C=C(N)O/C1=C/Cl, Ea = 61.1 ± 0.7 kcal/mol; reaction energy -11.2 ± 0.7 kcal/mol
* CC(N)(CC#[NH+])/C([O-])=C\Cl, Ea = 62.8 ± 2.1 kcal/mol; reaction energy +50.4 ± 2.1 kcal/mol
* C=C=N.CC(=N)C(=O)CCl, Ea = 70.7 ± 0.7 kcal/mol; reaction energy +16.6 ± 0.7 kcal/mol
* CC(N)(C#CN)C(=O)CCl, Ea = 86.2 ± 0.7 kcal/mol; reaction energy +12.9 ± 0.7 kcal/mol

From CC/C(=N\C(F)CC)NC
* CC/C(=N\C)NC(F)CC, Ea = 45.4 ± 0.7 kcal/mol; reaction energy +3.5 ± 0.7 kcal/mol
* C/C=C(\N=C\CC)NC.F, Ea = 45.9 ± 0.8 kcal/mol; reaction energy +23.8 ± 0.7 kcal/mol
* CC.CCC(F)N=C=NC, Ea = 96.9 ± 0.7 kcal/mol; reaction energy +24.4 ± 0.7 kcal/mol

From CC(=N)COCS
* CC1(N)COCS1, Ea = 32.2 ± 0.5 kcal/mol; reaction energy -12.7 ± 0.5 kcal/mol
* C=S.CC(=N)CO, Ea = 42.8 ± 0.5 kcal/mol; reaction energy +16.6 ± 0.5 kcal/mol
* C/C(N)=C\OCS, Ea = 66.4 ± 0.5 kcal/mol; reaction energy +4.3 ± 0.5 kcal/mol
* C.N#CCOCS, Ea = 103.3 ± 0.5 kcal/mol; reaction energy +9.3 ± 0.5 kcal/mol